Calculated reactions (gas phase, electronic energies; from a machine-learned potential, ±0.8 kcal/mol)

{
 "reactant": "CC/C(C)=C(\\F)C(C)OCN",
 "reactions_kcal_mol": [
  {
   "product": "C/C=C(\\F)C(C)CC.NC=O",
   "barrier": 47.1
  },
  {
   "product": "C=N.CC/C(C)=C(\\F)C(C)O",
   "barrier": 58.8
  },
  {
   "product": "CC/C(C)=C(\\F)C(C)=O.CN",
   "barrier": 69.8,
   "type": "loss of methylamine"
  },
  {
   "product": "C=C/C(F)=C(\\C)CC.NCO",
   "barrier": 71.5
  },
  {
   "product": "CC[C@@H](C)[C@@]1(F)NCO[C@@H]1C",
   "barrier": 83.7
  }
 ]
}